Computed reactions, easiest found (gas phase, electronic energies; reactants and products apart)

C/C=N/CC(C)=C=N
  C[C@H]1C(=N)[C@]2(C)CN12   activation energy 1.65 ± 0.02 eV; reaction energy +0.24 ± 0.02 eV
  CCN1CC1(C)C#N   activation energy 1.73 ± 0.03 eV; reaction energy -0.44 ± 0.02 eV
  C=C(C)C=N.CC#N   activation energy 2.05 ± 0.03 eV; reaction energy -0.52 ± 0.02 eV
  C=CN1CC1(C)C=N   activation energy 2.73 ± 0.02 eV; reaction energy +0.33 ± 0.02 eV
  C/C=N/CC1(C)C=N1   activation energy 2.82 ± 0.02 eV; reaction energy +0.68 ± 0.02 eV

C#C[Si@H](C)[C@H](S)OC
  C#C[SiH](C)C=S.CO   activation energy 1.67 ± 0.02 eV; reaction energy +0.77 ± 0.03 eV  (loss of methanol)
  CO[C@H]1SC=C[Si@@H]1C   activation energy 2.62 ± 0.09 eV; reaction energy -1.11 ± 0.02 eV

O=C=C=C(S)Cl.O[SiH]1COC1
  O=C1COC[SiH](O)/C1=C(/S)Cl   activation energy 0.92 ± 0.03 eV; reaction energy -2.85 ± 0.03 eV
  O=C/C(=C(\S)Cl)[Si]1(O)COC1   activation energy 0.98 ± 0.03 eV; reaction energy -2.03 ± 0.03 eV  (addition)
  O=C(/C=C(\S)Cl)O[SiH]1COC1   activation energy 1.23 ± 0.03 eV; reaction energy -2.05 ± 0.03 eV  (addition)
  O[Si]1(OC#CC(S)Cl)COC1   activation energy 1.87 ± 0.04 eV; reaction energy -1.45 ± 0.03 eV  (addition)